Calculated relative energies of isomers, kJ/mol (gas phase, electronic energies; best shapes found; ±1.8 kJ/mol)

C/C=C(\C=S)CN < C/C=C1/CNC1S < CC(S)C1=CNC1
0, 58, 73

N[C@H]1NN=C2OCC[C@H]2C1=O < N=CC(=O)C1CCO/C1=N/N < N=CC(=O)[C@@H]1CCO[C@H]1N=N < N=CN/N=C1/OCCC1[C]O
0, 57, 103, 271

Brc1cnco1 < O=CN=C=CBr < Brc1c[nH+][c-]o1 < Brc1[c-][nH+]co1 < BrC1C#[N+][CH-]O1 < O=CN1C=C1Br
0, 115, 126, 201, 278, 306

CB(C)C(Br)(Br)C1CCC1 < CB(C)CCCC=C(Br)Br < CB(C)[C@H]1CC[C@H]1C(Br)Br
0, 9, 12

C/N=C(/C)N[SiH3] < CN/C(C)=N\[SiH3] < C=C(NC)N[SiH3] < C=C(N)N(C)[SiH3] < C=C([N-][SiH3])[NH2+]C < C=C([N-]C)[NH2+][SiH3]
0, 10, 36, 39, 177, 224